Computed reactions and barriers (electronic energies, gas phase; relative to separate molecules; ±0.8 kcal/mol)

reactant: C[C:2]1=[C:3]2O[Si:4]12C.N=C1C(O)N[NH:1]1
product: C[C:2]#[C:3]O[Si-:4](C)[NH+:1]1NC(O)C1=N
bonds: broken C2–Si4, C3–Si4; formed N1–Si4
reaction energy: -26 kcal/mol
barrier: -3 kcal/mol